Addition: 25 computed examples (electronic energies, gas phase; relative to separate molecules; closed-shell steps only)

barrier, reaction energy in kJ/mol
CC(C)(F)C=S.OC#CS → CC(C)(F)CSC(O)=C=S: 47 ± 3, -183 ± 3
Br.O=C1C=CC(=O)N1 → O=C1C=CC(O)(Br)N1: 61 ± 2, 11 ± 2
C#CCC1=CC(=O)NC1=O.C=P → C#C/C=C1/C(=O)NC(=O)C1PC: 66 ± 4, -145 ± 4
N=C=NCCO.S → N/C(S)=N/CCO: 87 ± 2, -90 ± 2
C=CC(=C)C.N#CCN=C=N → C=CC(C)(C)N(C#N)CC#N: 112 ± 3, -82 ± 3
C=CC(=C)OC.N#CCN=C=N → C=CC(C)(N=C=NCC#N)OC: 117 ± 4, -63 ± 4
COC(=O)C1=CC(=O)NC1=O.O=CO → CO/C(O)=C1\C(=O)NC(=O)C1OC=O: 119 ± 4, -2 ± 4
NN.O=C1C=C(F)C(=O)N1 → NNC1(O)NC(=O)C=C1F: 125 ± 3, -30 ± 3
C=P.O=C(O)CC1=CC(=O)NC1=O → O=C1C=C(CC(=O)OCP)C(=O)N1: 131 ± 4, -57 ± 4
CC(=O)C1=CC(=O)NC1=O.S → CC(=O)C1=CC(=O)NC1(O)S: 141 ± 3, -6 ± 3
N=C=NCS.[SiH4] → N=CN([SiH3])CS: 143 ± 2, -169 ± 2
C#N.C=CCC1=CC(=O)NC1=O → C=CCC1=CC(=O)N=C1OC=N: 146 ± 4, 70 ± 4
C=P.N=C=NCCCl → CPN=C=NCCCl: 147 ± 2, -148 ± 2
COC(=O)CN=C=N.[SiH4] → COC(=O)C/N=C/N[SiH3]: 148 ± 3, -173 ± 3
CCN=C=N.c1c[nH]cn1 → C/C=N/C(=N)C1CN=CN1: 172 ± 3, -22 ± 3
C#N.N=C=NCCF → N=CC(=N)/N=C/CF: 177 ± 2, -23 ± 2
C#[N+][O-].NCC1=CC(=O)NC1=O → C=NOC1=C(CN)C(=O)NC1=O: 180 ± 4, -96 ± 4
Cl.O=C1C=C(OC(F)(F)F)C(=O)N1 → O=C1CC(Cl)(OC(F)(F)F)C(=O)N1: 182 ± 4, -53 ± 4
C=CCC1=CC(=O)NC1=O.CS → C=CCC1(SC)CC(=O)NC1=O: 195 ± 4, -95 ± 4
C=CCCN=C=N.P → C=CCCNC(=N)P: 207 ± 2, -93 ± 2
C1=CCC=C1.N=C=NCF → N=C=N[C@H](F)[C@@H]1C=CCC1: 222 ± 9, -100 ± 3
N=C=NCc1ccco1.NO → N=C=NCC1(NO)CC=CO1: 240 ± 3, -33 ± 3
C=CC(=C)C.N=C=NCC(N)=O → C=C(C)C(C)NC(=O)CN=C=N: 255 ± 4, -75 ± 4
CCO.N=C=NC[SiH3] → N=C(CCO)NC[SiH3]: 309 ± 2, -102 ± 2
C[Si](C)(C)CN=C=N.c1c[nH]cn1 → C[Si](C)(C)CNC(=N)C1N=C=CN1: 372 ± 4, 215 ± 4